Isomers by computed energy, kJ/mol (gas phase, electronic energies; best shapes found; ±3 kJ/mol)

[O-]/C(=C\Cl)CCCO < O=C(CCl)CCC[O-] < OCCC/C(O)=[C-]/Cl < OCC[CH-]/C(O)=C/Cl < C/C(=C/Cl)OCC[O-]
0, 73, 147, 151, 176

N[C@H]1CCOC[C@]1(O)S < COCCC(N)C(O)=S < NCCCOCC(=O)S < NCCCOCC(O)=S
0, 29, 38, 61